Lowest calculated barriers found (gas phase, no zero-point energy; relative to the pair in contact; products in contact)

Start: CC(=O)C1CO1.[OH-]
* C=C([O-])C1CO1.O, barrier 0.24 ± 0.01 eV, ΔE = -0.76 ± 0.01 eV  (hydrogen transfer between molecules)
* C/C([O-])=C\OCO, barrier 1.03 ± 0.01 eV, ΔE = -0.80 ± 0.01 eV

Start: [OH-].c1csc(C2CO2)c1
* O.[c-]1ccsc1C1CO1, barrier 0.23 ± 0.03 eV, ΔE = 0.07 ± 0.03 eV  (hydrogen transfer between molecules)
* O.c1csc([C-]2CO2)c1, barrier 0.34 ± 0.03 eV, ΔE = 0.20 ± 0.03 eV  (hydrogen transfer between molecules)
* O.c1csc(C2[CH-]O2)c1, barrier 0.43 ± 0.03 eV, ΔE = 0.41 ± 0.03 eV  (hydrogen transfer between molecules)
* [O-]C(CO)c1cccs1, barrier 0.46 ± 0.03 eV, ΔE = -1.56 ± 0.03 eV
* [O-]CC(O)c1cccs1, barrier 0.52 ± 0.03 eV, ΔE = -1.45 ± 0.03 eV
* [O-]C/C=C1\SC=CC1O, barrier 0.96 ± 0.03 eV, ΔE = -0.08 ± 0.03 eV

Start: BrC1CO1.[OH-]
* BrC1[CH-]O1.O, barrier 0.11 ± 0.02 eV, ΔE = -0.08 ± 0.02 eV  (hydrogen transfer between molecules)

Start: [OH-].c1coc(C2CO2)c1
* O.[c-]1ccc(C2CO2)o1, barrier 0.32 ± 0.02 eV, ΔE = 0.14 ± 0.02 eV  (hydrogen transfer between molecules)
* O.c1coc([C-]2CO2)c1, barrier 0.40 ± 0.02 eV, ΔE = 0.24 ± 0.02 eV  (hydrogen transfer between molecules)
* O.c1coc(C2[CH-]O2)c1, barrier 0.53 ± 0.02 eV, ΔE = 0.46 ± 0.02 eV  (hydrogen transfer between molecules)
* [O-]C/C=C1\OC=CC1O, barrier 1.07 ± 0.02 eV, ΔE = -0.04 ± 0.02 eV
* OCO[CH-]c1ccco1, barrier 2.31 ± 0.02 eV, ΔE = -0.27 ± 0.02 eV

Start: C1CO1.C[S-]
* CSCC[O-], barrier 0.48 ± 0.02 eV, ΔE = -0.54 ± 0.02 eV
* C=C[O-].CS, barrier 1.96 ± 0.09 eV, ΔE = -0.86 ± 0.02 eV

Start: C#CC1CO1.C[S-]
* C#CC([O-])CSC, barrier 0.51 ± 0.02 eV, ΔE = -0.73 ± 0.02 eV
* CS/C=[C-]\C1CO1, barrier 0.57 ± 0.02 eV, ΔE = 0.22 ± 0.02 eV  (addition)
* [CH-]=C(SC)C1CO1, barrier 0.72 ± 0.02 eV, ΔE = 0.30 ± 0.02 eV  (addition)
* C#CC(=C)[O-].CS, barrier 2.06 ± 0.09 eV, ΔE = -0.91 ± 0.02 eV